[1,2] shift of a group, calculated (gas phase, no zero-point energy; closed-shell steps only)

(barrier, reaction energy; kcal/mol)
CC(=O)O[C@H]1C(=O)NC(=O)[C@@H]1[N+](=O)[O-]>>CC(=O)O[C@H]1C(=O)NC(=O)[C@@H]1ON=O  67 ± 1  -1 ± 1
BC(=O)C(F)(CN)CO>>NCC(F)([BH2-]C#[O+])CO  22 ± 1  -24 ± 1
N#C[C@H]1C(=O)NC(=O)[C@H]1[N+](=O)[O-]>>N#C[C@H]1C(=O)NC(=O)[C@H]1ON=O  65 ± 1  -2 ± 1
O=C1NC(=O)[C@H]([N+](=O)[O-])[C@H]1O>>O=NO[C@H]1C(=O)NC(=O)[C@@H]1O  67 ± 1  -1 ± 1
CC1=NCCSN1C>>CC1=NCC[N+]1(C)[S-]  64 ± 2  +13 ± 1
FC(Cl)(Cl)C1CC1>>F[C-]([Cl+]Cl)C1CC1  59 ± 1  +56 ± 1